Lowest calculated barriers found (gas phase, electronic energies; products apart; closed-shell steps only)

{"reactant": "CC(=O)C1=C(F)CC1", "reactions_ev": [{"product": "C=C(F)C(=C)C(C)=O", "barrier": 1.56, "reaction_energy": -0.22, "error": 0.02, "type": "ring opening"}, {"product": "C=C(O)C1=C(F)CC1", "barrier": 3.02, "reaction_energy": 0.48, "error": 0.02, "type": "[1,3] hydrogen shift"}, {"product": "C/C(O)=C1/CC=C1F", "barrier": 3.33, "reaction_energy": 0.58, "error": 0.02, "type": "[1,5] hydrogen shift"}, {"product": "CC(=O)C(F)=C1CC1", "barrier": 4.39, "reaction_energy": 0.63, "error": 0.03}]}
{"reactant": "CCC1(CCP)CC1", "reactions_ev": [{"product": "C=CC1(CC)CC1.P", "barrier": 3.15, "reaction_energy": 1.03, "error": 0.02}, {"product": "CCC(=CCP)CC", "barrier": 3.4, "reaction_energy": -0.34, "error": 0.09}, {"product": "C/C=C(\\CC)CCP", "barrier": 3.41, "reaction_energy": -0.34, "error": 0.09}, {"product": "C=P.CCC1(C)CC1", "barrier": 3.74, "reaction_energy": 0.99, "error": 0.09}, {"product": "C=CP.CCC1CC1", "barrier": 4.73, "reaction_energy": 1.09, "error": 0.03}]}